Dissociation: 5 computed examples (gas phase, electronic energies; products in contact; closed-shell steps only)

(reaction energy, barrier; kcal/mol)
- COC(N)(N)N(C)C(N)=S → C/N=C(\N)[S-].COC(N)=[NH2+]: 16.0 ± 0.7, 17.9 ± 0.7
- C=C[C@](N)(Cl)[C@@H](F)CO → C=CC(=[NH2+])C(F)CO.[Cl-]: 5.6 ± 0.6, 20.7 ± 0.7
- CC(=O)O/C([O-])=C(/C)CC#N → C=C(C)C(=O)OC(C)=O.[C-]#N: 14.0 ± 0.8, 26.0 ± 0.8
- NOC(=O)/N=C(/Cl)N=O → N[O-].O=C=[N+]=C(Cl)N=O: 32.6 ± 2.1, 39.5 ± 2.1
- CN(C)O/C(P)=C/N → CN(C)[O-].[NH2+]=CC#[PH2]: 59.8 ± 2.1, 66.0 ± 2.1